Calculated reactions, lowest barriers found (gas phase, electronic energies; relative to the pair in contact; ±0.5 kcal/mol)

# O.S=[C-]/N=C/c1ccco1
* O/C([S-])=N\Cc1ccco1, Ea = 20.6 kcal/mol, reaction energy -19.5 kcal/mol  (addition)


# O.[CH-]=C=C=CC#N
* C#CC(O)[CH-]C#N, Ea = 17.5 kcal/mol, reaction energy -0.6 kcal/mol  (addition)
* N#C[CH-]C#CCO, Ea = 22.8 kcal/mol, reaction energy -14.3 kcal/mol  (addition)